Calculated reaction energies (electronic energies, gas phase; products apart; from a machine-learned potential, ±0.03 eV)

reaction, reaction energy (eV)
CS/C(CO)=C(\C)P(C)CP>>C/P=C(\C)C(CO)SC.C=P  1.33
CS/C(CO)=C(\C)P(C)CP>>CS[C@]1([C@H](C)P(C)CP)CO1  0.58